[R]CSSCCN: calculated barriers against R (electronic energies, gas phase; closed-shell steps only; lowest routes found; ±2 kJ/mol)

R = chloro: NCCSSCCl → NCC=S.SCCl

barrier, kJ/mol
CSSCCN → CS.NCC=S: 302
NCCSSCCl → NCC=S.SCCl: 303
CCCSSCCN → CCCS.NCC=S: 304
NCCSSCC=O → NCC=S.O=CCS: 309
N#CCCSSCCN → N#CCCS.NCC=S: 312